Computed reactant, transition state and product (electronic energies, gas phase; machine-learned potential, ±2 kJ/mol)

CSC(O)C#CBr → C=S.OC=C=CBr

Start (Å)
C -1.0 0.2 1.4
S -0.3 1.6 0.6
C 0.3 0.8 -1.0
O -0.7 0.5 -1.8
C 1.2 -0.3 -0.6
C 1.8 -1.2 -0.4
Br 2.9 -2.6 0.0
H -1.8 -0.3 0.8
H -1.5 0.6 2.3
H -0.2 -0.5 1.7
H 0.9 1.6 -1.5
H -1.1 -0.4 -1.5

Saddle point (Å), 161 kJ/mol above the start
C -0.4 0.2 1.8
S -0.6 1.5 0.7
C 0.3 0.8 -1.3
O -0.7 1.0 -2.2
C 0.7 -0.4 -1.0
C 0.8 -1.3 -0.1
Br 1.5 -2.9 0.3
H 0.2 -0.7 1.0
H -1.3 -0.3 2.0
H 0.4 0.3 2.5
H 1.0 1.6 -1.4
H -1.4 0.3 -2.1

Product (Å), 41 kJ/mol from the start
C -1.7 0.0 1.3
S -1.3 1.5 1.4
C 0.7 0.4 -1.7
O -0.2 1.4 -1.7
C 1.2 -0.2 -0.6
C 1.7 -0.8 0.4
Br 0.9 -2.4 1.0
H 2.6 -0.6 0.9
H -1.6 -0.5 0.3
H -2.1 -0.5 2.1
H 1.0 0.2 -2.7
H -0.5 1.6 -0.7

Bond lengths, start to saddle to product (Å; atoms in order): C1–H8 1.09, 1.40, 4.36; S2–C3 1.82, 2.28, 3.83; C6–H8 3.93, 1.28, 1.08